Calculated barriers for different R in [R]C#N with isoprene (addition) (gas phase, electronic energies; relative to separate molecules; lowest routes found; ±0.6 kcal/mol)

R = trimethylsilyl: C=CC(=C)C.C[Si](C)(C)C#N → C=CC(=C)CC(=N)[Si](C)(C)C

barrier, reaction energy (kcal/mol)
amino: 33.0, -18.7
ethyl: 36.9, -5.1
fluoromethyl: 31.2, -10.9
ethynyl: 35.1, -7.6
H: 33.9, -7.8
trimethylsilyl: 39.9, 7.6